Calculated relative energies of isomers, kcal/mol (electronic energies, gas phase; best shapes found; ±0.6 kcal/mol)

isomer,energy
C=C(C)CC(C)(N)C(C)=O,0
C=C(O)C(C)(N)C=C(C)C,12
C=C1O[C@H](C(C)C)[C@]1(C)N,17

isomer,energy
CC(=O)CC(C)(NBr)C(C)C,0
CC(C)[C@]1(C)C[C@](C)(O)N1Br,7
C=C(O)CC(C)(NBr)C(C)C,8

isomer,energy
O=CCC(O)Br,0
O=CC(O)CBr,3
O/C=C/C(O)Br,9
O[C@H]1C[C@H](Br)O1,13

isomer,energy
N=CC(N)NSN=S,0
N[C@H]1NSN=[NH+][C@H]1[S-],7
N=NSNC(N)C=S,11
NC1NSN=S2NC12,15
N[C@H]1NSN2N[C@H]1S2,18
N=CC1NN(SN)S1,24
NC1C=[NH+]N([S-])SN1,29